Isomers, calculated energies in kcal/mol (electronic energies, gas phase; best shapes found)

CC1=C(C)N(C)CC1C  0
C/N=C(\C)C(C)=C(C)C  12 ± 1
CC1=[N+](C)[CH-][C@@H](C)[C@H]1C  33 ± 1
C[C@@H]1[C@]2(C)CN(C)[C@]12C  36 ± 1

C[C@@H]1C[C@@](C)(C=O)NC1=O  0
C[C@@H]1C[C@@](C)(C=O)N=C1O  10 ± 1
CCCC(C)(C=O)N=C=O  14 ± 1
CC(=C=O)/N=C(/O)C(C)C  35 ± 1
C[C@@]1(C=O)C[C@]2(C)[C@@H](O)N12  59 ± 1

C/C=C(/NC)C(=O)O  0
C=CC(NC)=C(O)O  22 ± 1
C/C=C1/N(C)C1(O)O  47 ± 1

C/C(=N\N)N1CCCC1  0
C=CCC/N=C(\C)NN  13 ± 1
C/C(NN)=[N+]1/[CH-]CCC1  43 ± 1

C=C1CCN(C)C1=C  0
C=C1CC[N+](=C)[C-]1C  18 ± 1
C=C1CC=[N+](C)[C-]1C  26 ± 1
CN1CCC2=C1CC2  27 ± 1
C=C1[CH-]C[NH+](C)C1=C  62 ± 1

CO[C@@H]1/C(=N/N)COC[C@@H]1N  0
CO[C@@H]1[C@@H](N=N)COC[C@@H]1N  6 ± 1
C=C(N=N)[C@@H](OC)[C@@H](N)CO  16 ± 1

NC1=C(C=O)CCO1  0
N=C1OCC/C1=C/O  1 ± 1
C=C/C(=C/O)C(=N)O  11 ± 1
N=C=C(C=O)CCO  27 ± 1
N#COCC/C=C/O  32 ± 1
N=C=C(CO)CC=O  34 ± 1

CC1=C(Cl)CCCO1  0
C/C(Cl)=C1/CCCO1  3 ± 1
C=CCC(Cl)C(C)=O  4 ± 1
C=CC/C(Cl)=C(/C)O  14 ± 1
C=COC(C)C(=C)Cl  24 ± 1
C=C=C(Cl)CCCO  33 ± 1

C=C(O)C(=N)N=O  0
C=C/C(N=O)=N/O  38 ± 2
C=C1ON=C1NO  42 ± 1
C=C=C(N=O)NO  58 ± 1

C[C@]12CC[C@H](CC1)C2  0
C=C1CCC(C)(C)C1  11 ± 1
C[C@]12CC[C@](C)(C1)C2  18 ± 1
C=C(C)CCC(=C)C  27 ± 1